[1,5] shift of a group: 12 computed examples (gas phase, electronic energies; closed-shell steps only)

(barrier, reaction energy; kcal/mol)
O=C1COC(O)=C1CO → O=C(O)/C(CO)=C1\CO1: 46 ± 1, +27 ± 1
C=C/C=C(/C(=C)C=C)C(=S)Br → C=CC(=C)C(=C=S)/C=C\CBr: 27 ± 1, +3 ± 1
CNC1=CC(C)C=C1 → CNC1=CC=CC1C: 53 ± 1, 0 ± 1
CCN=C=NC(=N)CF → CCN/C(CF)=N\C#N: 66 ± 1, -13 ± 1
[NH+]#CCc1ccncc1 → C=c1cc[n+](=C=N)cc1: 87 ± 1, +18 ± 1
OCC1=C(F)C=CC1Cl → OCC1=CC(Cl)C=C1F: 31 ± 1, +1 ± 1
S=C=CC=C=CCl → C#C/C=C\C(=S)Cl: 40 ± 1, -5 ± 1
C#CC#CC(=C)OC → C=C=C=C=C=COC: 90 ± 1, +11 ± 1
CC(O)=C=C=C1CCC1N → CC(N)(O)C#CC1=CCC1: 68 ± 1, -5 ± 1
C#C/N=C(\SC)N(C)CO → CC=C=NC(=S)N(C)CO: 61 ± 1, -20 ± 1
C=C(F)C1=C(O)C=CN(C)O1 → C=C(F)C1(C)ON=CC=C1O: 51 ± 2, -15 ± 1
OSc1cc(=S)oo1 → O=C(/C=C1\OS1)SO: 3 ± 1, -20 ± 1